Easiest reactions found, calculated (gas phase, electronic energies; relative to separate molecules; closed-shell steps only; from a machine-learned potential, ±4 kJ/mol)

From C=C(Br)CSP.CCCOCF
- CC[C@H](OCF)[C@@](C)(Br)CSP: barrier 378 kJ/mol, ΔE -101 kJ/mol  (addition)